Easiest reactions found, calculated (gas phase, no zero-point energy; products apart; machine-learned potential)

reactant: C[C@]1(CF)S[C@H]1N
product: CC([S-])(C=[NH2+])CF
barrier: 24.4 ± 0.5 kcal/mol
reaction energy: 16.6 ± 0.5 kcal/mol

reactant: C[C@]1(CF)S[C@H]1N
product: CC(N)C(=S)CF
barrier: 44.7 ± 0.5 kcal/mol
reaction energy: 5.3 ± 0.5 kcal/mol

reactant: C[C@]1(CF)S[C@H]1N
product: C/C(=C\F)C(N)S
barrier: 60.4 ± 0.5 kcal/mol
reaction energy: 5.8 ± 0.5 kcal/mol

reactant: C[C@]1(CF)S[C@H]1N
product: CC(N)(C=S)CF
barrier: 62.0 ± 0.5 kcal/mol
reaction energy: 3.9 ± 0.5 kcal/mol

reactant: C[C@]1(CF)S[C@H]1N
product: C=C(CF)C(N)S
barrier: 62.6 ± 0.5 kcal/mol
reaction energy: 9.2 ± 0.5 kcal/mol

* * *

reactant: CCC#CN(CN)CCC
product: C=N.CCC=C=NCCC
barrier: 39.8 ± 0.7 kcal/mol
reaction energy: 8.3 ± 0.7 kcal/mol

reactant: CCC#CN(CN)CCC
product: C=N.CCC#CNCCC
barrier: 63.5 ± 0.7 kcal/mol
reaction energy: 21.1 ± 0.7 kcal/mol

reactant: CCC#CN(CN)CCC
product: CCCN([C]C1CC1)CN
barrier: 75.4 ± 0.7 kcal/mol
reaction energy: 19.6 ± 0.7 kcal/mol

reactant: CCC#CN(CN)CCC
product: C=CC.CCC#CNCN
barrier: 78.6 ± 0.7 kcal/mol
reaction energy: 20.3 ± 0.7 kcal/mol

* * *

reactant: CCCSP1=CC=C(C)N=1
product: CC1C=CP=N1.CCC=S
barrier: 51.2 ± 0.7 kcal/mol
reaction energy: 44.7 ± 0.7 kcal/mol

reactant: CCCSP1=CC=C(C)N=1
product: CCC=S.Cc1ccp[nH]1
barrier: 64.5 ± 2.1 kcal/mol
reaction energy: 18.2 ± 0.7 kcal/mol

reactant: CCCSP1=CC=C(C)N=1
product: C=C1CC=P(SCCC)=N1
barrier: 88.7 ± 0.8 kcal/mol
reaction energy: 61.1 ± 2.2 kcal/mol

* * *

reactant: C#C[C@H](C)[C@@H](Br)N=C
product: CC=C=CC/N=C/Br
barrier: 33.1 ± 0.6 kcal/mol
reaction energy: -1.9 ± 0.6 kcal/mol

reactant: C#C[C@H](C)[C@@H](Br)N=C
product: C#CC=C.C/N=C/Br
barrier: 58.5 ± 0.6 kcal/mol
reaction energy: 23.4 ± 0.6 kcal/mol

* * *

reactant: CC1=CC12ONCS2
product: C=[NH+][O-].CC1=CC1=S
barrier: 31.2 ± 0.6 kcal/mol
reaction energy: 23.4 ± 0.6 kcal/mol

reactant: CC1=CC12ONCS2
product: CC1=C2ONCSC12
barrier: 43.1 ± 0.6 kcal/mol
reaction energy: 12.8 ± 0.6 kcal/mol

reactant: CC1=CC12ONCS2
product: C=C1C=C1ONCS
barrier: 52.7 ± 0.6 kcal/mol
reaction energy: 28.3 ± 0.6 kcal/mol

reactant: CC1=CC12ONCS2
product: C=C(C)C1=[S+]C[N-]O1
barrier: 55.5 ± 0.6 kcal/mol
reaction energy: -6.9 ± 0.6 kcal/mol

* * *

reactant: C=N/C(C)=C/C1OC1=O
product: C=NC1(C)C=CC(=O)O1
barrier: 21.3 ± 0.6 kcal/mol
reaction energy: -39.3 ± 0.6 kcal/mol

reactant: C=N/C(C)=C/C1OC1=O
product: C=N/C(C)=C/C=O.[C-]#[O+]
barrier: 31.9 ± 0.6 kcal/mol
reaction energy: -13.9 ± 0.6 kcal/mol

reactant: C=N/C(C)=C/C1OC1=O
product: CC1=NC[C@H]1[C@@H]1OC1=O
barrier: 38.6 ± 0.6 kcal/mol
reaction energy: 2.8 ± 0.6 kcal/mol